Computed activation energies (gas phase, electronic energies; closed-shell steps only; ±1.4 kJ/mol)

reaction, barrier (kJ/mol)
O=C1CCOC(=O)O1 -> C=C.O=C=O.O=C=O | 231
O=C1CCOC(=O)O1 -> O=C1OCC=C(O)O1 | 304
O=C1CCOC(=O)O1 -> C=CC(=O)OC(=O)O | 320
O=C1CCOC(=O)O1 -> O=CCC(=O)OC=O | 357